Loss of methane, calculated (gas phase, no zero-point energy; products apart; closed-shell steps only; from a machine-learned potential)

(barrier, reaction energy; kcal/mol)
CB(O)CCC(C)=O | C.O=C1CCB(O)C1 | 64.4 ± 0.6 | 10.4 ± 0.6
CC/N=C(\SC)C(C)NO | C.C/C=N/C(=S)C(C)NO | 68.1 ± 0.7 | 9.4 ± 0.7
CNC(C)CN(C)N | C.C/N=C/CN(C)N | 86.0 ± 2.1 | 14.2 ± 0.6
CCC(=O)OC(C)P | C.CCC(=O)OC=P | 90.3 ± 2.1 | 20.4 ± 0.6
CC/C(F)=C(/C)C(C)(C)CC | C.CC[C@@]1(C)C(C)=C(F)[C@H]1C | 101.4 ± 2.2 | 19.4 ± 0.8
CC1=NC(CO)OCN1 | C.OCC1N=C=NCO1 | 101.5 ± 0.6 | 56.9 ± 0.6